Lowest calculated barriers found (electronic energies, gas phase; products apart; closed-shell steps only; machine-learned potential)

CC(C)C=C=CF
- C#CCF.C=CC: energy change 26.7 ± 0.5 kcal/mol, barrier 59.6 ± 0.5 kcal/mol
- C#CC(F)C(C)C: energy change -2.2 ± 0.5 kcal/mol, barrier 63.2 ± 0.5 kcal/mol
- CC(C)=C/C=C/F: energy change -20.1 ± 0.5 kcal/mol, barrier 68.7 ± 0.5 kcal/mol
- C#CC=C(C)C.F: energy change 3.3 ± 0.5 kcal/mol, barrier 69.0 ± 0.5 kcal/mol
- CC(C)C1C=C1F: energy change 22.0 ± 0.5 kcal/mol, barrier 79.7 ± 2.1 kcal/mol
- C/C=C\C(C)=C\F: energy change -16.8 ± 0.5 kcal/mol, barrier 92.5 ± 0.5 kcal/mol

* * *

C#CC=C=CCC
- C=C1C=C1/C=C\C: energy change 3.9 ± 0.3 kcal/mol, barrier 50.2 ± 0.3 kcal/mol
- C#CCC#C.C=C: energy change 32.0 ± 0.3 kcal/mol, barrier 62.1 ± 0.4 kcal/mol
- C=C=CC#CCC: energy change -2.2 ± 0.3 kcal/mol, barrier 66.4 ± 0.3 kcal/mol
- C#C/C=C1/CC1C: energy change 3.6 ± 0.3 kcal/mol, barrier 80.0 ± 0.3 kcal/mol

* * *

CC(=O)CC=C=CCF
- CC1C=C/C(=C/CF)O1: energy change -17.4 ± 0.6 kcal/mol, barrier 48.2 ± 0.6 kcal/mol
- O=C1CC(/C=C/CF)C1: energy change -7.6 ± 0.6 kcal/mol, barrier 54.5 ± 2.1 kcal/mol
- C=CC#CCC(C)=O.F: energy change 9.2 ± 0.6 kcal/mol, barrier 66.0 ± 0.7 kcal/mol
- C=C(O)CC=C=CCF: energy change 11.4 ± 0.6 kcal/mol, barrier 69.3 ± 0.7 kcal/mol
- C/C(O)=C/C=C=CCF: energy change 6.3 ± 0.6 kcal/mol, barrier 69.9 ± 0.6 kcal/mol
- C=C=C=CCC(C)=O.F: energy change 18.8 ± 0.7 kcal/mol, barrier 73.2 ± 0.6 kcal/mol

* * *

CSC=C=Cc1ccc(C)cc1
- CS[C]/C=C\c1ccc(C)cc1: energy change 28.4 ± 0.8 kcal/mol, barrier 56.3 ± 0.9 kcal/mol

* * *

CC(=O)NC=C=C[N+](=O)[O-]
- CC(=O)N/C=C1/C=[N+]([O-])O1: energy change 2.3 ± 0.7 kcal/mol, barrier 37.7 ± 0.7 kcal/mol
- CC(=O)NC#C/C=[N+](/[O-])O: energy change 15.0 ± 0.7 kcal/mol, barrier 48.2 ± 0.8 kcal/mol
- CC(=O)NC=C=CON=O: energy change 0.5 ± 0.7 kcal/mol, barrier 57.5 ± 0.7 kcal/mol
- CC(=O)NC=C=C=[N+]([O-])O: energy change 28.2 ± 0.7 kcal/mol, barrier 59.5 ± 0.8 kcal/mol
- CC(=O)O[N+](=O)C=C=C[NH-]: energy change 56.5 ± 2.1 kcal/mol, barrier 67.5 ± 2.1 kcal/mol

* * *

CC(C)C=C=CCN
- C#CCC(C)C.C=N: energy change 23.6 ± 0.6 kcal/mol, barrier 52.1 ± 0.6 kcal/mol
- C#CCCN.C=CC: energy change 26.5 ± 0.6 kcal/mol, barrier 62.5 ± 0.6 kcal/mol
- CC(C)C=C=[C-]C[NH3+]: energy change 60.2 ± 0.6 kcal/mol, barrier 64.1 ± 0.6 kcal/mol
- CC(C)=C/C=C/CN: energy change -16.0 ± 0.6 kcal/mol, barrier 72.5 ± 0.6 kcal/mol

* * *

C#CCC=C=Cc1ccc(N)cc1
- C#CC1C=C1Cc1ccc(N)cc1: energy change 19.6 ± 0.9 kcal/mol, barrier 77.7 ± 2.2 kcal/mol

* * *

O=[N+]([O-])C=C=CS
- O=[N+]([O-])/C=C\C=S: energy change -14.4 ± 0.5 kcal/mol, barrier 44.0 ± 0.5 kcal/mol
- [O-]N(O)C#CC=[SH+]: energy change 28.3 ± 0.5 kcal/mol, barrier 58.9 ± 0.5 kcal/mol

* * *

CSC=C=C[SiH3]
- C#CC[SiH3].C=S: energy change 30.3 ± 0.4 kcal/mol, barrier 47.8 ± 0.5 kcal/mol

* * *

N#CCC=C=CC(F)F
- C#CC(N=C=C)C(F)F: energy change 33.6 ± 0.6 kcal/mol, barrier 53.9 ± 0.6 kcal/mol
- N#C/C=C/C=C\C(F)F: energy change -14.6 ± 0.6 kcal/mol, barrier 68.1 ± 0.6 kcal/mol
- N=C1CC1C#CC(F)F: energy change 41.4 ± 0.6 kcal/mol, barrier 69.4 ± 0.6 kcal/mol
- F.N#CCC#C/C=C\F: energy change 18.6 ± 0.6 kcal/mol, barrier 74.5 ± 0.8 kcal/mol
- F.N#CCC=C=C=CF: energy change 29.9 ± 0.6 kcal/mol, barrier 77.3 ± 0.6 kcal/mol
- C#N.C=CC#CC(F)F: energy change 31.1 ± 0.6 kcal/mol, barrier 78.5 ± 0.6 kcal/mol
- FC(F)C=C=CC1C=N1: energy change 40.9 ± 0.6 kcal/mol, barrier 79.3 ± 2.1 kcal/mol

* * *

CCC=C=CCN
- C#CCCC.C=N: energy change 23.5 ± 0.5 kcal/mol, barrier 52.0 ± 0.5 kcal/mol
- C#CCCN.C=C: energy change 27.4 ± 0.5 kcal/mol, barrier 58.9 ± 0.5 kcal/mol
- C=C=CCC.C=N: energy change 22.9 ± 0.5 kcal/mol, barrier 77.2 ± 0.6 kcal/mol

* * *

C=C=COC
- C=C[CH-][O+]=C: energy change 27.3 ± 2.0 kcal/mol, barrier 45.3 ± 0.2 kcal/mol
- C#CC.C=O: energy change 8.4 ± 0.2 kcal/mol, barrier 52.7 ± 0.3 kcal/mol
- C=C(C)C=O: energy change -38.2 ± 0.2 kcal/mol, barrier 67.7 ± 0.2 kcal/mol
- C#CCOC: energy change 3.5 ± 0.2 kcal/mol, barrier 73.0 ± 0.2 kcal/mol